[R]CC(=O)F with hydroxylamine (addition): computed barriers against R (gas phase, electronic energies; relative to separate molecules; closed-shell steps only; lowest routes found; ±0.6 kcal/mol)

R = trifluoromethyl: NO.O=C(F)CC(F)(F)F → NOC(O)(F)CC(F)(F)F

| R | barrier (kcal/mol) | reaction energy (kcal/mol) |
|---|---|---|
| chloro | 31.9 | -12.0 |
| dihydroxyboryl | 34.4 | -9.6 |
| dimethylamino | 36.0 | -11.0 |
| mercapto | 36.8 | -11.5 |
| 2-hydroxyethyl | 37.0 | -8.9 |
| trifluoromethyl | 37.2 | -11.6 |
| vinyl | 38.8 | -10.7 |
| methoxymethyl | 38.9 | -8.2 |
| allyl | 39.4 | -10.3 |
| methyl | 40.9 | -10.2 |